Calculated start, saddle point and product (gas phase, no zero-point energy; machine-learned potential, ±0.5 kcal/mol)

C[C@@H]1C[C@]1(CN)CO → C=CCC(CN)CO

Reactant (Å):
C -1.18 -1.20 1.64
C -1.00 -0.07 0.65
C -1.18 -0.29 -0.83
C 0.18 0.04 -0.28
C 0.77 1.40 -0.58
N -0.21 2.48 -0.47
C 1.22 -1.04 -0.26
O 1.85 -1.08 -1.54
H -2.22 -1.26 1.95
H -0.56 -1.05 2.52
H -0.92 -2.17 1.20
H -1.38 0.88 0.99
H -1.68 0.48 -1.39
H -1.33 -1.31 -1.17
H 1.16 1.39 -1.60
H 1.64 1.55 0.08
H -0.31 2.77 0.49
H 0.11 3.29 -0.98
H 0.76 -2.01 -0.04
H 1.96 -0.83 0.51
H 2.56 -1.72 -1.51

Transition state (Å), 75.9 kcal/mol above it:
C -1.14 0.10 1.81
C -1.93 0.14 0.62
C -1.15 -0.20 -0.60
C 0.29 -0.38 -0.23
C 1.13 0.87 -0.01
N 0.44 2.10 -0.38
C 1.03 -1.54 -0.79
O 1.30 -1.29 -2.18
H -1.67 -0.12 2.73
H -0.39 0.88 1.99
H -0.25 -0.66 1.33
H -3.01 0.17 0.62
H -1.19 0.60 -1.35
H -1.57 -1.09 -1.08
H 2.01 0.79 -0.64
H 1.48 0.88 1.04
H -0.37 2.26 0.22
H 1.06 2.89 -0.25
H 0.44 -2.45 -0.68
H 1.97 -1.68 -0.25
H 1.77 -2.04 -2.53

Product (Å), at -1.4 kcal/mol:
C -1.97 0.22 1.76
C -2.04 0.21 0.43
C -0.99 -0.23 -0.55
C 0.44 -0.36 -0.02
C 1.25 0.92 -0.23
N 0.52 2.10 0.23
C 1.16 -1.54 -0.65
O 1.19 -1.34 -2.06
H -2.82 0.54 2.35
H -1.08 -0.08 2.30
H 0.41 -0.58 1.05
H -2.97 0.53 -0.03
H -0.99 0.46 -1.40
H -1.31 -1.19 -0.96
H 1.44 1.03 -1.30
H 2.23 0.79 0.26
H 0.27 2.01 1.20
H 1.10 2.92 0.13
H 0.63 -2.46 -0.40
H 2.18 -1.61 -0.25
H 1.60 -2.11 -2.46

Bond lengths, start to saddle to product (Å; atoms in order): C1–H11 1.09, 1.26, 2.60; C2–C4 1.51, 2.43, 2.58; C4–H11 2.88, 1.67, 1.09


CC(C)=C=CSN → CC(C)=C[CH-][S+]=N ([1,4] hydrogen shift)

Reactant (Å):
C -0.66 0.85 -1.64
C -0.04 0.74 -0.27
C -0.55 1.70 0.77
C 0.91 -0.12 -0.01
C 1.82 -1.02 0.25
S 1.48 -2.66 0.83
N -0.20 -2.74 0.90
H -0.52 1.86 -2.04
H -0.23 0.14 -2.33
H -1.74 0.68 -1.58
H -0.40 2.73 0.44
H -1.63 1.56 0.91
H -0.05 1.56 1.72
H 2.88 -0.82 0.14
H -0.61 -2.61 -0.02
H -0.58 -2.06 1.53

Transition state (Å), 35.8 kcal/mol above it:
C -1.12 1.05 -1.29
C -0.18 0.69 -0.18
C -0.11 1.67 0.95
C 0.49 -0.48 -0.19
C 1.58 -1.00 0.47
S 1.51 -2.67 0.69
N -0.08 -2.83 0.22
H -0.85 2.01 -1.73
H -1.12 0.30 -2.07
H -2.14 1.16 -0.91
H 0.15 2.66 0.58
H -1.09 1.76 1.44
H 0.62 1.36 1.70
H 2.51 -0.50 0.70
H -0.16 -3.70 -0.30
H -0.11 -1.69 -0.46

Product (Å), at +0.1 kcal/mol:
C -1.33 1.28 -1.09
C -0.30 0.75 -0.14
C 0.33 1.77 0.75
C 0.01 -0.57 -0.14
C 0.97 -1.20 0.72
S 1.32 -2.80 0.69
N 0.45 -3.51 -0.41
H -0.90 2.06 -1.72
H -1.73 0.50 -1.72
H -2.15 1.75 -0.54
H 0.80 2.55 0.16
H -0.42 2.24 1.38
H 1.10 1.35 1.41
H 1.54 -0.68 1.46
H 0.72 -4.49 -0.37
H -0.50 -1.23 -0.83

Bond lengths, start to saddle to product (Å; atoms in order): N7–H16 1.01, 1.33, 2.51; C4–H16 2.89, 1.38, 1.08


FC1=CN=CNC1 → C=C(F)/C=N\C=N (ring opening)

Reactant (Å):
F 2.55 -0.20 -0.04
C 1.21 -0.08 -0.19
C 0.64 -0.07 -1.39
N -0.76 0.03 -1.56
C -1.42 0.20 -0.48
N -0.91 0.29 0.78
C 0.48 0.00 1.10
H 1.23 -0.15 -2.29
H -2.49 0.32 -0.53
H -1.56 0.37 1.54
H 0.91 0.80 1.72
H 0.59 -0.93 1.67

Transition state (Å), 42.3 kcal/mol above it:
F 2.45 0.35 0.34
C 1.24 -0.24 0.18
C 0.84 -0.62 -1.10
N -0.42 -0.55 -1.51
C -1.27 0.27 -0.84
N -1.35 0.52 0.44
C 0.36 -0.29 1.24
H 1.58 -0.89 -1.85
H -1.94 0.81 -1.51
H -1.88 1.36 0.63
H -0.28 -1.14 1.33
H 0.62 0.21 2.17

Product (Å), at +19.0 kcal/mol:
F 2.68 0.20 0.06
C 1.37 -0.08 0.22
C 0.79 -0.60 -1.03
N -0.38 -0.47 -1.49
C -1.41 0.24 -0.86
N -2.09 -0.23 0.10
C 0.81 0.06 1.42
H 1.51 -1.14 -1.65
H -1.62 1.18 -1.38
H -2.85 0.40 0.32
H -0.23 -0.20 1.55
H 1.40 0.42 2.25

Changing bonds at start, saddle and product (Å; atoms numbered as listed): N6–C7 1.45, 2.05, 3.19